Computed activation energies (gas phase, electronic energies; relative to separate molecules; closed-shell steps only; from a machine-learned potential, ±0.6 kcal/mol)

Reactions of C=CCC(=O)O.NN
* C=CCC(O)(O)NN, Ea = 33 kcal/mol
* C=CCC(=O)NN.O, Ea = 36 kcal/mol
* NNCCCC(=O)O, Ea = 51 kcal/mol
* CC(CC(=O)O)NN, Ea = 78 kcal/mol


Reactions of C=[N+](C)[O-].O=C(O)CB(O)O
* CN(O)COC(=O)CB(O)O, Ea = -3 kcal/mol
* C=[N+]([O-])CC(O)(O)CB(O)O, Ea = 37 kcal/mol
* CN(CCB(O)O)OC(=O)O, Ea = 69 kcal/mol


Reactions of C=C(N)OC(=O)F
* C=C=N.O=C(O)F, Ea = 30 kcal/mol
* NC(=O)CC(=O)F, Ea = 35 kcal/mol
* C=C=O.NC(=O)F, Ea = 39 kcal/mol
* C=C1NC(O)(F)O1, Ea = 62 kcal/mol


Reactions of BOC(=C)C(O)=C=C
* C=C1[BH2-]OC(=C)C1=[OH+], Ea = 13 kcal/mol
* C=C1OBC(C)=C1O, Ea = 29 kcal/mol
* BOC1=C(O)C(=C)C1, Ea = 35 kcal/mol
* C=CC(=[OH+])C12C[BH-]1O2, Ea = 62 kcal/mol
* BO/C(C)=C(/O)C#C, Ea = 72 kcal/mol


Reactions of C=CO.O=C(O)CBr
* O=CCC(O)(O)CBr, Ea = 22 kcal/mol
* CC(O)OC(=O)CBr, Ea = 24 kcal/mol
* CC(O)O/C(O)=C\Br, Ea = 39 kcal/mol
* O=C(CBr)CC(O)O, Ea = 41 kcal/mol
* O=C(CBr)OCCO, Ea = 56 kcal/mol
* C=C(O)C(=O)CBr.O, Ea = 74 kcal/mol


Reactions of BC(=C)CC=C.NC1C=C[C]O1
* B[C@@]1(CC=C)C[C@@]12C=C[C@H](N)O2, Ea = 3 kcal/mol
* C=C[C@@H]1C(=C)[BH2-][O+]2[C@@H]1C=C[C@@H]2N, Ea = 17 kcal/mol
* C=CCC(=C)[BH2-]C1=CC(N)[O+]=C1, Ea = 85 kcal/mol


Reactions of CC[C@@]1(/C=C/[C@H](C)CCl)CN1
* CCC(/C=C/C(C)CCl)=N\C, Ea = 68 kcal/mol
* CCC(=C=CC(C)CCl)CN, Ea = 69 kcal/mol
* CC/C(=C\C=C(/C)CCl)CN, Ea = 77 kcal/mol


Reactions of C=CC(=C)OC.CC(=O)OCC(=O)O
* COC1=CCC(C)(OCC(=O)O)OC1, Ea = 45 kcal/mol
* C=CC(C)(OC)OC(=C)OCC(=O)O, Ea = 46 kcal/mol